Computed barriers for different R in [R]c1ccco1 with methylborane (addition) (gas phase, no zero-point energy; relative to separate molecules; lowest routes found; machine-learned potential, ±3 kJ/mol)

R = ethyl: BC.CCc1ccco1 → CBC1CC=C(CC)O1

| R | barrier (kJ/mol) | reaction energy (kJ/mol) |
|---|---|---|
| bromo | 24 | -71 |
| ethyl | 20 | -64 |
| fluoromethyl | 30 | -62 |
| tert-butyl | 22 | -65 |
| amino | 2 | -77 |